Calculated reaction energies (gas phase, no zero-point energy; reactants and products apart; closed-shell steps only; machine-learned potential, ±0.7 kcal/mol)

Reactant: C=CC(=C)OC.COCCC#N
Product: C=CC(=C)OCC(=N)CCOC
Reaction energy: -6 kcal/mol

Reactant: C=COC.N#CCC(=O)O
Product: COC(C)OC(=O)CC#N
Reaction energy: -20 kcal/mol

Reactant: C=COC.N#CCC(=O)O
Product: COC(C)O/C(O)=C\C#N
Reaction energy: -2 kcal/mol

Reactant: C=COC.N#CCC(=O)O
Product: COCCOC(=O)CC#N
Reaction energy: -10 kcal/mol

Reactant: C=COC.N#CCC(=O)O
Product: COCCN=C=CC(=O)O
Reaction energy: 2 kcal/mol

Reactant: C=COC.N#CCC(=O)O
Product: C/N=C(\CC=O)CC(=O)O
Reaction energy: -21 kcal/mol

Reactant: FC#CB1CCCO1
Product: FC#C[BH-]1CCC=[O+]1
Reaction energy: 38 kcal/mol

Reactant: FC#CB1CCCO1
Product: FC=C=[B-]1CCC=[O+]1
Reaction energy: 33 kcal/mol

Reactant: FC#CB1CCCO1
Product: C=CCB(O)C#CF
Reaction energy: 6 kcal/mol

Reactant: FC#CB1CCCO1
Product: C=COB(C)C#CF
Reaction energy: 14 kcal/mol

Reactant: FC#CB1CCCO1
Product: O=BCCCC#CF
Reaction energy: 3 kcal/mol

Reactant: C1=NPCO1.FC(=S)OCCl
Product: FC(S)OCCl.c1npco1
Reaction energy: -5 kcal/mol

Reactant: C1=NPCO1.FC(=S)OCCl
Product: F[C@@](S)(OCCl)[C@H]1N=PCO1
Reaction energy: -3 kcal/mol

Reactant: C1=NPCO1.FC(=S)OCCl
Product: FC(OCCl)SP1COC=N1
Reaction energy: -27 kcal/mol

Reactant: C1=NPCO1.FC(=S)OCCl
Product: O=C(F)SC1OCPN1CCl
Reaction energy: -26 kcal/mol

Reactant: C1=NPCO1.FC(=S)OCCl
Product: FC(S)(OCCl)P1COC=N1
Reaction energy: -14 kcal/mol